Easiest reactions found, calculated (gas phase, no zero-point energy; reactants and products apart; machine-learned potential)

Reactions of O=C=O.O=CO
1. O=COC(=O)O; activation energy 95 ± 1 kJ/mol, reaction energy 58 ± 1 kJ/mol  (addition)
2. O=C1OC(O)O1; activation energy 192 ± 1 kJ/mol, reaction energy 106 ± 1 kJ/mol  ([2+2] cycloaddition)
3. O=C(O)C(=O)O; activation energy 361 ± 1 kJ/mol, reaction energy 44 ± 1 kJ/mol  (addition)

Reactions of NC(O)/C=N/CCl
1. N.O=C/C=N/CCl; activation energy 169 ± 2 kJ/mol, reaction energy 60 ± 2 kJ/mol  (loss of ammonia)
2. NC(=O)CNCCl; activation energy 189 ± 2 kJ/mol, reaction energy -104 ± 2 kJ/mol
3. N[C@@H]1O[C@H]1NCCl; activation energy 213 ± 2 kJ/mol, reaction energy 49 ± 2 kJ/mol
4. N=C/C=N/CCl.O; activation energy 236 ± 2 kJ/mol, reaction energy 57 ± 2 kJ/mol  (loss of water)
5. C=N/C=C(\N)O.Cl; activation energy 236 ± 2 kJ/mol, reaction energy 41 ± 2 kJ/mol  (loss of hydrogen chloride)
6. N/C(O)=C\NCCl; activation energy 313 ± 2 kJ/mol, reaction energy -12 ± 2 kJ/mol  ([1,3] hydrogen shift)
7. C=NCCl.N=CO; activation energy 330 ± 2 kJ/mol, reaction energy 55 ± 2 kJ/mol
8. N=CO.[C-]#[N+]CCl.[H][H]; activation energy 420 ± 2 kJ/mol, reaction energy 212 ± 2 kJ/mol

Reactions of N=C1OC2=CC=NCC12
1. [NH+]#CC1CN=CC=C1[O-]; activation energy 109 ± 3 kJ/mol, reaction energy 103 ± 3 kJ/mol  (ring opening)
2. C=N/C=C\C1=CC(=N)O1; activation energy 161 ± 3 kJ/mol, reaction energy 90 ± 3 kJ/mol  (ring opening)
3. N=C1O[C@@H]2C=CN=C[C@@H]12; activation energy 212 ± 3 kJ/mol, reaction energy 70 ± 3 kJ/mol  ([1,5] hydrogen shift)
4. N=C1OC2=C1CNC=C2; activation energy 232 ± 3 kJ/mol, reaction energy 30 ± 3 kJ/mol  ([1,5] hydrogen shift)

Reactions of CN[SiH2]CCO
1. C=C.CN[SiH2]O; activation energy 157 ± 2 kJ/mol, reaction energy -43 ± 2 kJ/mol  (loss of ethylene)
2. C=C[SiH2]NC.O; activation energy 278 ± 2 kJ/mol, reaction energy 58 ± 2 kJ/mol  (loss of water)
3. C=N.OCC[SiH3]; activation energy 342 ± 2 kJ/mol, reaction energy 181 ± 2 kJ/mol
4. CCO.CN=[SiH2]; activation energy 368 ± 2 kJ/mol, reaction energy 218 ± 2 kJ/mol  (loss of ethanol)

Reactions of C=C1[C@@H](O)[C@H](C)C(=O)[C@]1(N)Cl
1. C=C1C(=N)C(=O)[C@@H](C)[C@@H]1O.Cl; activation energy 113 ± 3 kJ/mol, reaction energy 61 ± 3 kJ/mol  (loss of hydrogen chloride)
2. C=C(C=O)C(N)(Cl)/C(O)=C\C; activation energy 226 ± 3 kJ/mol, reaction energy 77 ± 3 kJ/mol
3. C=C1C=C(C)C(=O)C1(N)Cl.O; activation energy 261 ± 3 kJ/mol, reaction energy 13 ± 3 kJ/mol  (loss of water)
4. C/C=C1/OC/C(=C\O)C1(N)Cl; activation energy 309 ± 9 kJ/mol, reaction energy 92 ± 3 kJ/mol  ([3,3] sigmatropic shift)
5. C[C@@]12[C@@H](O)[C@]1(C)C(=O)[C@]2(N)Cl; activation energy 328 ± 9 kJ/mol, reaction energy 92 ± 3 kJ/mol
6. C=C(C=O)C(N)(Cl)C(=O)CC; activation energy 369 ± 3 kJ/mol, reaction energy 37 ± 3 kJ/mol

Reactions of CC#C[C@@H](O)C[C@H](Br)CC
1. Br.CC#CC(O)/C=C/CC; activation energy 222 ± 3 kJ/mol, reaction energy 98 ± 3 kJ/mol  (loss of hydrogen bromide)
2. C=C(Br)CC.CC=C=CO; activation energy 249 ± 3 kJ/mol, reaction energy 116 ± 3 kJ/mol
3. C=C=C=CCC(Br)CC.O; activation energy 310 ± 3 kJ/mol, reaction energy 93 ± 3 kJ/mol  (loss of water)
4. C/C=C1/O[C@H]1C[C@H](Br)CC; activation energy 322 ± 3 kJ/mol, reaction energy 25 ± 3 kJ/mol
5. C#CC.CCC(Br)CC=O; activation energy 345 ± 3 kJ/mol, reaction energy 67 ± 3 kJ/mol